Reactions found by calculation (electronic energies, gas phase; products apart; from a machine-learned potential, ±0.7 kcal/mol)

reactant: CN(C)CC(=[O:1])[CH:2](N)CCl
product: CN(C)C/C([OH:1])=[C:2](/N)CCl
bonds: broken C2–H3; formed O1–H3
barrier: 43 kcal/mol
reaction energy: 3 kcal/mol

reactant: CN(C)CC(=O)[CH:1](N)[CH2:2][Cl:3]
product: CN(C)CC(=O)[C:1](N)=[CH2:2].[ClH:3]
bonds: broken C1–H4, C2–Cl3; formed Cl3–H4
barrier: 65 kcal/mol
reaction energy: 13 kcal/mol

reactant: C[N:2]([CH3:1])[CH2:3]C(C(N)CCl)=[O:4]
product: C[N:2]=[CH2:1].NC(CCl)C(=[CH2:3])[OH:4]
bonds: broken C1–H5, N2–C3; formed O4–H5
barrier: 67 kcal/mol
reaction energy: 26 kcal/mol

reactant: CN(C)C[C:1](C(CCl)[NH2:3])=[O:2]
product: CN(C)C[C@:1]1([OH:2])[C@H](CCl)[NH:3]1
bonds: broken N3–H4; formed C1–N3, O2–H4
barrier: 68 kcal/mol
reaction energy: 22 kcal/mol

reactant: CN(C)[CH2:1][C:2](=O)[CH:3](N)CCl
product: CN(C)[CH:1]=[C:2]=O.N[CH2:3]CCl
bonds: broken C1–H4, C2–C3; formed C3–H4
barrier: 88 kcal/mol
reaction energy: 36 kcal/mol

reactant: CN(C)CC(=O)[CH:1]([NH2:2])[CH2:3]Cl
product: CN(C)CC(=O)[CH:1]=[NH:2].Cl[CH3:3]
bonds: broken C1–C3, N2–H4; formed C3–H4
barrier: 113 kcal/mol
reaction energy: 24 kcal/mol